Lowest calculated barriers found (electronic energies, gas phase; reactants and products apart; closed-shell steps only)

Start: COCC(O)/C=C/S(C)=O
1. [CH2-][S+](O)/C=C/C(O)COC; ΔE +129 ± 3 kJ/mol, Ea = 212 ± 3 kJ/mol
2. COCC(O)/C=[C-]/[S+](C)O; ΔE +150 ± 3 kJ/mol, Ea = 220 ± 3 kJ/mol
3. COC[C-](O)/C=C/[S+](C)O; ΔE +77 ± 3 kJ/mol, Ea = 256 ± 3 kJ/mol
4. COCC(=O)CCS(C)=O; ΔE -54 ± 3 kJ/mol, Ea = 277 ± 3 kJ/mol
5. COC1C(O)C1[CH-][S+](C)O; ΔE +144 ± 3 kJ/mol, Ea = 297 ± 3 kJ/mol
6. C=C(O)/C=C/S(C)=O.CO; ΔE +38 ± 3 kJ/mol, Ea = 309 ± 3 kJ/mol
7. COCC(O)CC1CS1=O; ΔE -13 ± 3 kJ/mol, Ea = 318 ± 3 kJ/mol
8. COCC=C=CS(C)=O.O; ΔE +116 ± 3 kJ/mol, Ea = 345 ± 3 kJ/mol

* * *

Start: CC(=O)C1=N[C@@]2(Cl)N[C@H]2N1
1. CC(=O)C(=N)/N=C(/Cl)C=N; ΔE +10 ± 3 kJ/mol, Ea = 187 ± 9 kJ/mol
2. CC(=O)C1=NC(N)(Cl)C=N1; ΔE -39 ± 3 kJ/mol, Ea = 251 ± 3 kJ/mol
3. CC(=O)/C(N)=N/C1(Cl)C=N1; ΔE +69 ± 3 kJ/mol, Ea = 279 ± 3 kJ/mol

* * *

Start: CSN(C)P(C)C
1. C=S.CNP(C)C; ΔE +81 ± 2 kJ/mol, Ea = 240 ± 2 kJ/mol
2. C=PC.CNSC; ΔE +155 ± 2 kJ/mol, Ea = 258 ± 2 kJ/mol
3. C.C=PN(C)SC; ΔE +97 ± 2 kJ/mol, Ea = 404 ± 2 kJ/mol

* * *

Start: O[C@@H](/C=C/[C@H]1CO1)c1ccccc1
1. O=C/C=C\CC(O)c1ccccc1; ΔE -99 ± 2 kJ/mol, Ea = 232 ± 9 kJ/mol

* * *

Start: OCCC(O)/C=C\B(O)O
1. C=CC(O)CCO.O=BO; ΔE +134 ± 3 kJ/mol, Ea = 240 ± 3 kJ/mol
2. OC[C@@H]1[C@@H](O)[C@H]1CB(O)O; ΔE +42 ± 3 kJ/mol, Ea = 313 ± 3 kJ/mol
3. C=CC(O)/C=C\B(O)O.O; ΔE +65 ± 3 kJ/mol, Ea = 314 ± 3 kJ/mol
4. OCC[C@@H]1[C@@H](O)[C@H]1B(O)O; ΔE +31 ± 3 kJ/mol, Ea = 324 ± 9 kJ/mol
5. O.OCCC=C=CB(O)O; ΔE +101 ± 3 kJ/mol, Ea = 335 ± 3 kJ/mol
6. CCO.O=C/C=C\B(O)O; ΔE +83 ± 3 kJ/mol, Ea = 365 ± 3 kJ/mol
7. C=O.CC(O)/C=C\B(O)O; ΔE +89 ± 3 kJ/mol, Ea = 406 ± 9 kJ/mol
8. C=CB(O)O.O=CCCO; ΔE +75 ± 3 kJ/mol, Ea = 413 ± 3 kJ/mol

* * *

Start: OC(/C=C/F)c1ccco1
1. O[C@@H]1[C@@H]2[C@@H](F)[C@H]3C=C[C@]21O3; ΔE +180 ± 3 kJ/mol, Ea = 221 ± 3 kJ/mol
2. O[C@@H]1C=C(F)[C@@]12C=CCO2; ΔE +85 ± 3 kJ/mol, Ea = 317 ± 3 kJ/mol
3. C#CC(O)c1ccco1.F; ΔE +112 ± 3 kJ/mol, Ea = 331 ± 3 kJ/mol
4. OC(/C=C/F)=C1/C=CCO1; ΔE +21 ± 3 kJ/mol, Ea = 331 ± 3 kJ/mol
5. C=CF.O=Cc1ccco1; ΔE +48 ± 3 kJ/mol, Ea = 349 ± 3 kJ/mol
6. O=C/C=C/F.c1ccoc1; ΔE +54 ± 3 kJ/mol, Ea = 353 ± 3 kJ/mol
7. O[C@@H]1/C(=C/F)[C@@]12C=CCO2; ΔE +174 ± 3 kJ/mol, Ea = 369 ± 3 kJ/mol

* * *

Start: CP1CCC1=S.CSN(C)C=N
1. CSN(C)[C@@H]1N[C@H]2CP(C)[C@H]2S1; ΔE -87 ± 4 kJ/mol, Ea = 189 ± 4 kJ/mol
2. CSN(C)/C=[NH+]/CCP(C)#C[S-]; ΔE +197 ± 9 kJ/mol, Ea = 304 ± 9 kJ/mol

* * *

Start: C=CC(SC#N)P(C)C
1. CP(C)/C=C/CN=C=S; ΔE -14 ± 3 kJ/mol, Ea = 94 ± 3 kJ/mol
2. C=C=CP(C)C.N=C=S; ΔE +107 ± 3 kJ/mol, Ea = 207 ± 3 kJ/mol
3. C/C=C/SC#N.C=PC; ΔE +129 ± 3 kJ/mol, Ea = 210 ± 3 kJ/mol
4. CP(C)[C@@H]1C[C@H]1N=C=S; ΔE +5 ± 3 kJ/mol, Ea = 232 ± 3 kJ/mol

* * *

Start: C=C(C)CN(N)CF
1. C=C(C)C.N=NCF; ΔE +81 ± 2 kJ/mol, Ea = 218 ± 3 kJ/mol
2. C=C(C)C.N/N=C\F; ΔE +36 ± 2 kJ/mol, Ea = 246 ± 3 kJ/mol
3. C=C(C)/C=N/CF.N; ΔE -56 ± 2 kJ/mol, Ea = 290 ± 2 kJ/mol

* * *

Start: C=CC(C=O)SC#N
1. O=C/C=C\CN=C=S; ΔE -30 ± 2 kJ/mol, Ea = 94 ± 2 kJ/mol
2. O=C[C@@H]1C[C@H]1N=C=S; ΔE -14 ± 2 kJ/mol, Ea = 232 ± 2 kJ/mol
3. C=CC(C=O)N=C=S; ΔE -21 ± 2 kJ/mol, Ea = 246 ± 9 kJ/mol

* * *

Start: C=CC(SC#N)c1ccncc1
1. S=C=NC/C=C/c1ccncc1; ΔE -28 ± 4 kJ/mol, Ea = 89 ± 4 kJ/mol
2. C=C/C=C1/C=CN=CC1N=C=S; ΔE +91 ± 4 kJ/mol, Ea = 158 ± 4 kJ/mol
3. C=C/C=C1\C=CN=CC1N=C=S; ΔE +93 ± 4 kJ/mol, Ea = 168 ± 4 kJ/mol
4. C=C=Cc1ccncc1.N=C=S; ΔE +97 ± 4 kJ/mol, Ea = 216 ± 4 kJ/mol
5. C=C[C@@H]1SC2=N[C@@H]3C=C1[C@H]2C=N3; ΔE +281 ± 4 kJ/mol, Ea = 311 ± 4 kJ/mol
6. N#CS[C@@H]1C2=C[C@@H]3C[C@H]1[C@H]2C=N3; ΔE +245 ± 4 kJ/mol, Ea = 340 ± 4 kJ/mol

* * *

Start: C=CC(O)OC
1. C=CC=O.CO; ΔE +46 ± 1 kJ/mol, Ea = 189 ± 1 kJ/mol
2. C/C=C/O.C=O; ΔE +55 ± 1 kJ/mol, Ea = 210 ± 1 kJ/mol
3. CO[C@@H]1O[C@@H]1C; ΔE +42 ± 1 kJ/mol, Ea = 289 ± 1 kJ/mol
4. CO[C@@H]1C[C@H]1O; ΔE +65 ± 1 kJ/mol, Ea = 315 ± 1 kJ/mol
5. C=C=COC.O; ΔE +128 ± 1 kJ/mol, Ea = 329 ± 1 kJ/mol
6. C=CC(=O)OC.[H][H]; ΔE +25 ± 1 kJ/mol, Ea = 345 ± 1 kJ/mol